Loss of hydrogen, calculated barrier and reaction energy (gas phase, no zero-point energy; products apart; closed-shell steps only; ±0.4 kcal/mol)

barrier, reaction energy in kcal/mol
C1COC[SiH2]C1 | C1OC[Si@H]2C[C@@H]12.[H][H] | 96.5 | 49.0
C/C(O)=C(\O)S | C=C(O)C(=O)S.[H][H] | 65.7 | 17.2
NC[C@](F)(/C=N/S)[C@@H](O)NN | NC[C@](F)(C#[N+][S-])[C@@H](O)NN.[H][H] | 59.6 | 37.0
C/C(BN)=C/N | C=C(BN)C=N.[H][H] | 94.7 | 37.0
CC(N)C1NCN1 | CC(N)C1=NCN1.[H][H] | 82.5 | 24.5
C1COC[SiH2]C1 | C1C[Si@H]2CO[C@@H]12.[H][H] | 95.5 | 53.9